Lowest calculated barriers found (electronic energies, gas phase; products apart; machine-learned potential, ±0.6 kcal/mol)

Reactions of FC#C/C=C1/CCOC1=S
1. FC1=C=CC2=C(OCC2)S1; Ea = 8.8 kcal/mol, ΔE -5.1 kcal/mol
2. FC=C=CC1=CCOC1=S; Ea = 68.0 kcal/mol, ΔE -18.9 kcal/mol
3. FC=C=C[C@@]12C[C@@H]1OC2=S; Ea = 83.3 kcal/mol, ΔE 18.7 kcal/mol

* * *

Reactions of C=NC1=C[C@@H](C)[C@@H](O)[C@@H]1Br
1. C[C@H]1[C@@H](O)[C@H](Br)C2=NC[C@@H]21; Ea = 44.3 kcal/mol, ΔE 17.9 kcal/mol
2. C=N[C@@]12C[C@@H](C)[C@@H](O1)[C@@H]2Br; Ea = 62.0 kcal/mol, ΔE 12.6 kcal/mol
3. C.C=NC1=C(Br)C(O)C=C1; Ea = 79.1 kcal/mol, ΔE 23.7 kcal/mol
4. C/N=C1\C=C(C)[C@@H](O)[C@@H]1Br; Ea = 83.3 kcal/mol, ΔE -5.5 kcal/mol
5. C=N/C(=C/C(C)C=O)CBr; Ea = 86.7 kcal/mol, ΔE 9.7 kcal/mol
6. C/N=C1\[C@@H](Br)[C@H](O)[C@@H]2C[C@H]12; Ea = 92.8 kcal/mol, ΔE 8.7 kcal/mol

* * *

Reactions of ClC1=CSCCN1
1. C=C.N=C(Cl)C=S; Ea = 51.5 kcal/mol, ΔE 37.5 kcal/mol
2. ClC1=C[SH+]CC[N-]1; Ea = 52.8 kcal/mol, ΔE 43.1 kcal/mol
3. C1=CSCCN=1.Cl; Ea = 55.9 kcal/mol, ΔE 45.8 kcal/mol
4. C=CSCC(=N)Cl; Ea = 76.1 kcal/mol, ΔE 9.8 kcal/mol
5. Cl/C=C1\NCCS1; Ea = 83.3 kcal/mol, ΔE 0.2 kcal/mol
6. C=N/C(Cl)=C\SC; Ea = 102.9 kcal/mol, ΔE 21.2 kcal/mol

* * *

Reactions of CPCCC1(O)CN1
1. CPCCC(=O)CN; Ea = 41.2 kcal/mol, ΔE -21.3 kcal/mol
2. CNC(=O)CCPC; Ea = 51.6 kcal/mol, ΔE -33.6 kcal/mol
3. C/N=C(/O)CCPC; Ea = 61.7 kcal/mol, ΔE -20.3 kcal/mol
4. CPCCC1=NC1.O; Ea = 64.1 kcal/mol, ΔE 21.2 kcal/mol
5. CPC/C=C1/CN1.O; Ea = 80.0 kcal/mol, ΔE 25.6 kcal/mol
6. CPCCC1=CN1.O; Ea = 87.1 kcal/mol, ΔE 54.7 kcal/mol
7. CCPC.O=C1CN1; Ea = 92.7 kcal/mol, ΔE 20.4 kcal/mol